[1,3] hydrogen shift, calculated barrier (electronic energies, gas phase; closed-shell steps only)

(barrier; kcal/mol)
C=C(N)SC(C)(ON)C(O)=S | C=C(N)SC(C)(ON)C(=O)S | 29.8 ± 0.8
C#CSC(=S)NC | C#CS/C(S)=N\C | 44.4 ± 0.5
C=C(C)C(N)C=C=S | C=C(C)C([NH3+])C#C[S-] | 51.1 ± 0.6
CC/C(=N\C)C1CS1 | CC/C(NC)=C1/CS1 | 61.9 ± 0.6
CS(=O)(=O)CN=[N+]=[N-] | C=S(=O)(O)CN=[N+]=[N-] | 65.7 ± 0.6
CC#CC(=O)/C=C/CC | CC#CC(O)=C=CCC | 69.8 ± 0.4